Calculated reaction energies (gas phase, no zero-point energy; products apart; from a machine-learned potential, ±3 kJ/mol)

N#Cc1ccc(/C=C/N=[N+]=[N-])cc1
- N#Cc1ccc(C2C=N2)cc1.N#N: energy change -106 kJ/mol  (loss of nitrogen)
- N#Cc1ccc(C2C=NN=N2)cc1: energy change -10 kJ/mol  (ring closure (ring of 5))


CC(N)C(=N)N(N)CO
- C=O.CC(N)/C(N)=N/N: energy change 65 kJ/mol  (loss of formaldehyde)
- CC(N)C(=N)[NH+](N)[CH-]O: energy change 305 kJ/mol  ([1,2] hydrogen shift)